Isomers by computed energy, kcal/mol (electronic energies, gas phase; best shapes found; machine-learned potential, ±0.6 kcal/mol)

isomer,energy
CCC1(Cl)CCSC1,0.0
CCC1(CCl)CSC1,16.8
CC/C(=C/Cl)CSC,19.9
C=C(CC)CSCCl,23.3